Calculated reaction path (gas phase, electronic energies; machine-learned potential, ±3 kJ/mol)

CCC/C=C/CN=[N+]=[N-] → C=CC(CCC)N=[N+]=[N-] ([3,3] sigmatropic shift)

20
reactant, positions in Å
C -0.00 0.43 -2.75
C 0.12 -0.02 -1.33
C -0.90 0.02 -0.47
C -0.85 -0.37 0.98
N 0.80 1.65 -3.03
N 0.49 2.60 -2.30
N 0.29 3.53 -1.68
C 0.51 -0.83 1.49
C 0.46 -1.17 2.97
H -1.05 0.61 -3.00
H 0.39 -0.31 -3.44
H 1.11 -0.34 -1.01
H -1.86 0.35 -0.84
H -1.19 0.49 1.57
H -1.59 -1.15 1.15
H 0.83 -1.70 0.92
H 1.25 -0.05 1.31
H -0.24 -1.98 3.17
H 1.44 -1.47 3.34
H 0.14 -0.30 3.56

20
transition state, 101 kJ/mol above the reactant
C -0.16 -0.29 -2.85
C -0.03 -0.57 -1.50
C -0.85 0.09 -0.59
C -0.78 -0.10 0.90
N 0.59 1.62 -2.97
N 0.31 1.96 -1.87
N -0.06 1.98 -0.75
C 0.61 -0.41 1.44
C 0.61 -0.47 2.97
H -1.11 0.05 -3.24
H 0.52 -0.74 -3.57
H 0.87 -1.05 -1.15
H -1.80 0.46 -0.96
H -1.16 0.81 1.37
H -1.48 -0.90 1.17
H 0.95 -1.37 1.05
H 1.30 0.35 1.09
H -0.09 -1.23 3.33
H 1.60 -0.70 3.35
H 0.30 0.49 3.38

20
product, 0 kJ/mol relative to the reactant
C -0.49 -1.11 -2.63
C 0.11 -0.61 -1.55
C -0.50 0.48 -0.72
C -0.65 0.12 0.76
N 0.61 2.67 -2.92
N 0.46 2.16 -1.91
N 0.35 1.70 -0.77
C 0.64 -0.25 1.47
C 0.43 -0.44 2.96
H -1.46 -0.76 -2.95
H -0.02 -1.89 -3.22
H 1.08 -0.97 -1.25
H -1.48 0.72 -1.12
H -1.10 0.98 1.26
H -1.37 -0.71 0.83
H 1.05 -1.18 1.04
H 1.38 0.53 1.29
H -0.30 -1.23 3.16
H 1.35 -0.71 3.46
H 0.05 0.48 3.41

Bond lengths, start to saddle to product (Å; atoms in order): C1-N5 1.49, 2.06, 3.95; C3-N7 3.90, 2.06, 1.49